Lowest calculated barriers found (electronic energies, gas phase; products apart; ±0.5 kcal/mol)

CC(C)=C(O)NN
  CC(C)=C([O-])[NH2+]N   Ea = 38 kcal/mol   energy change +21 kcal/mol
  CC(C)C(=O)NN   Ea = 51 kcal/mol   energy change -25 kcal/mol
  C=C(C)C(=O)NN.[H][H]   Ea = 56 kcal/mol   energy change +10 kcal/mol
  CC(C)/C(O)=N/N   Ea = 57 kcal/mol   energy change -17 kcal/mol